Lowest calculated barriers found (gas phase, no zero-point energy; products apart; closed-shell steps only)

product, barrier, reaction energy (kJ/mol)

# CCC(=O)C(=O)C(C)C
CC(C)C1(O)CCC1=O	293 ± 8	57 ± 2
CCC(=O)C(O)=C(C)C	311 ± 2	18 ± 2
C/C=C(\O)C(=O)C(C)C	318 ± 2	6 ± 2
C=CC.CCC(=O)C=O	323 ± 2	133 ± 2

* * *

# CP(O)CC(C)(/C=C/O)CO
CP(O)C[C@]1(C)CO[C@@H](O)C1	271 ± 3	-67 ± 3

* * *

# C1=C[C@H]2C[C@H](N2)PN1
C1=C[C@H]2C[C@H]([NH2+]2)P[N-]1	146 ± 2	140 ± 2
NC1C=CNP=CC1	173 ± 2	-59 ± 2
C=CNPC1CC=N1	304 ± 9	59 ± 2

* * *

# C/C=C\SCC1=C(F)C1N
C/C=C\SC/C([C]F)=C/N	109 ± 3	-2 ± 3